Calculated barriers for different R in [R]C(C=C)NC=CC(C)=O ([3,3] sigmatropic shift) (gas phase, no zero-point energy; lowest routes found; from a machine-learned potential, ±0.7 kcal/mol)

R = ethyl: C=CC(CC)N/C=C/C(C)=O → CC/C=C/CC(C=N)C(C)=O

barrier, reaction energy (kcal/mol)
H: 43.2, -0.3
mercapto: 38.6, -1.2
ethyl: 37.6, -1.4
hydroxymethyl: 36.2, +1.3
bromo: 44.6, +3.3